Calculated relative energies of isomers, kJ/mol (electronic energies, gas phase; best shapes found; machine-learned potential)

| isomer | energy |
|---|---|
| C=CC(CC)/C(Br)=C/P | 0 |
| CC[C@H]1[C@H](C)[C@]1(Br)C=P | 19 ± 3 |
| CC[C@H]1[C@H](C)[C@@]1(Br)C=P | 21 ± 3 |
| CC[C@H]1[C@@H](C)[C@]1(Br)C=P | 22 ± 3 |

| isomer | energy |
|---|---|
| CNC(=C/C(N)F)/C(C)=N/O | 0 |
| CNC(=C\C(N)F)/C(C)=N/O | 1 ± 3 |
| CN/C(CC(=N)F)=C(/C)NO | 32 ± 3 |
| CNC(/C=C(/N)F)=C(/C)NO | 67 ± 3 |

| isomer | energy |
|---|---|
| CC1CCP(C)(=O)C1 | 0 |
| C=CCCP(C)(C)=O | 70 ± 2 |
| C=P1(C)CCCCO1 | 181 ± 2 |
| CP1(C)(O)CC=CC1 | 213 ± 2 |
| C=CCC=P(C)(C)O | 229 ± 2 |
| C[PH]1(C)CCC=CO1 | 250 ± 2 |
| CP12(C)CCC1CO2 | 262 ± 2 |
| C=CCOP(=C)(C)C | 263 ± 2 |

| isomer | energy |
|---|---|
| C[Si](C)(C)CP(C)(C)=O | 0 |
| C=P(C)(C)O[Si](C)(C)C | 46 ± 3 |
| C[Si](C)(C)C=P(C)(C)O | 127 ± 3 |
| C=P(C)(O)C[Si](C)(C)C | 157 ± 3 |

| isomer | energy |
|---|---|
| Cc1ccc(CP(C)(C)=O)cc1 | 0 |
| C=P(C)(O)Cc1ccc(C)cc1 | 155 ± 4 |
| CC1=CC2O[PH](C)(C)C=C2C=C1 | 307 ± 4 |

| isomer | energy |
|---|---|
| N#CC[C@H](O)[C@H](O)C=O | 0 |
| N=C1C[C@H](O)[C@@H](C=O)O1 | 3 ± 3 |
| N#CCC(O)/C(O)=C\O | 39 ± 3 |

| isomer | energy |
|---|---|
| C=C1[C@@H](C)C=N[C@H]1C | 0 |
| C=CC(=C)C(C)N=C | 92 ± 2 |
| C=C=CCC/N=C/C | 134 ± 2 |

| isomer | energy |
|---|---|
| NN1C(F)C(=C=O)C=[N+]1[O-] | 0 |
| NN1[C@H](F)C(=C=O)[C@H]1N=O | 76 ± 3 |
| [NH2+]=NC(F)C(=C=O)/C=N/[O-] | 125 ± 9 |

| isomer | energy |
|---|---|
| N#C[C@H]1/C(=C\N)ON[C@@H]1O | 0 |
| N=C1NO/C(=C/N)C1C=O | 19 ± 3 |
| N#CC(C=O)/C(=C\N)ON | 29 ± 3 |
| N#C[C@H]1[C@H](O)[C@@]1(C=N)ON | 69 ± 3 |

| isomer | energy |
|---|---|
| NC1(Br)CCC(=O)N1 | 0 |
| NC1(Br)CCC(O)=N1 | 42 ± 2 |
| N[C@H]1N=C(O)C[C@H]1Br | 70 ± 2 |